Isomers by computed energy, kcal/mol (electronic energies, gas phase; best shapes found)

isomer,energy
C=C(CN)C(=O)N=O,0
C=C(C=[NH2+])C(=O)N[O-],8 ± 2
C=C(C=[NH2+])/C([O-])=N\O,10 ± 2

---

isomer,energy
CC(C)N1BCCC1(N)S,0
CCBN(C(N)=S)C(C)C,3 ± 1
CCBN(C(=N)S)C(C)C,13 ± 1
CC(C)N1BCCC1([NH3+])[S-],19 ± 1

---

isomer,energy
ClC1C=CN=CN1,0
ClC1=CNC=NC1,7 ± 1
ClC12CN=CN1C2,27 ± 1
ClC12C=NCN1C2,29 ± 1
ClC1=CN[C]NC1,31 ± 1
ClC1=C[NH2+]C=N[CH-]1,56 ± 1

---

isomer,energy
C=C=N/C=C/N=C/NP,0
PNC1=NCCN=C=C1,2 ± 1
C=C=N/C=C\N=C\NP,2 ± 1
C#C/N=C\C/N=C/NP,17 ± 1
C#C/N=C\CN/C=N/P,17 ± 1
PN[C@@H]1C=C=N[C@H]2CN21,39 ± 1
C#C[N-]CCN=C=[NH+]P,75 ± 2

---

isomer,energy
CCC1=C[C@@H](CN)[C@H](N)SC1,0
CCC1(C/C(=C/N)CN)CS1,11 ± 1
CC/C(=C/C(=C/N)CN)CS,13 ± 1
CCC1(C=C(CN)CN)CS1,18 ± 1

---

isomer,energy
C=C(CCC)CNO,0
CCCC1(C)CN1O,6 ± 1
CCCC1(C)C[NH+]1[O-],24 ± 1

---

isomer,energy
ClCCc1cccs1,0
ClC/C=C1/C=CCS1,15 ± 1
Cl[C@@H]1C[C@]12C=CCS2,31 ± 1
S/C=C\C=C=CCCl,49 ± 1

---

isomer,energy
C=C=C=C(C)C1=CO[SiH2]S1,0
C[C@@H]1C#CC[Si@H]2O[C@H]2C1=S,33 ± 1
C=C=C=C(C)C(=S)C1O[SiH2]1,51 ± 1
C=C=C=C(C)/C(S)=C/[O+]=[SiH-],56 ± 1
CC1=C(C2O[SiH2]2)SCC#C1,68 ± 1

---

isomer,energy
COC(O)(O)C(C)=O,0
C=C(O)C(O)(O)OC,14 ± 1
CO[C@@]1(O)O[C@@]1(C)O,21 ± 1

---

isomer,energy
C=C(C)C(C)Cl,0
C=C(C)CCCl,2 ± 1
C[C@H]1C[C@@H](Cl)C1,5 ± 1
CC1(CCl)CC1,8 ± 1
CC1(C)CC1Cl,9 ± 1